Computed reactions and their energies (gas phase, no zero-point energy; products apart; closed-shell steps only; ±0.8 kcal/mol)

**CC(C)=C(C)/C(C)=C/C(C)O**
1. CC1=C(C)C(C)(C)[C@@H]1[C@@H](C)O; ΔE 1.3 kcal/mol


**C=C(O)C1=C=C(C)N(C)CC1**
1. C=C(O)C1=C[C-](C)[N+](=C)CC1; ΔE -13.4 kcal/mol
2. C=C=O.CC1=C=CCCN1C; ΔE 27.6 kcal/mol